Calculated reactions, lowest barriers found (electronic energies, gas phase; products apart; ±0.02 eV)

Reactant: CC1(CO)BOC1
Product: C=C(C)COBO
Reaction energy: -2.03 eV
Barrier: 1.08 eV

Reactant: CC1(CO)BOC1
Product: B=O.C=C(C)CO
Reaction energy: -0.13 eV
Barrier: 1.58 eV

Reactant: CC1(CO)BOC1
Product: BOC/C(C)=C/O
Reaction energy: +0.07 eV
Barrier: 1.78 eV

Reactant: CC1(CO)BOC1
Product: BOCC(=C)CO
Reaction energy: +0.31 eV
Barrier: 1.91 eV

Reactant: CC1(CO)BOC1
Product: BO/C=C(\C)CO
Reaction energy: +0.13 eV
Barrier: 2.65 eV

Reactant: CC1(CO)BOC1
Product: CC1=CBOC1.O
Reaction energy: -0.72 eV
Barrier: 3.15 eV